Calculated reactions, lowest barriers found (electronic energies, gas phase; relative to separate molecules; machine-learned potential)

product, barrier, reaction energy (kcal/mol)

Start: CC(=O)N[C@@H]1[C@H]2[C@@H](N)[C@@H]12
CC(=O)N/C=C\C=C/N	55 ± 2	-38 ± 1

Start: CC/N=C1\C(=O)CCC1C
C/C=N\C1=C(O)CCC1C	37 ± 1	5 ± 1  ([1,5] hydrogen shift)
C=CC(C)/C(C=O)=N/CC	80 ± 1	25 ± 1
C/C=N/C(=C=O)C(C)CC	93 ± 2	21 ± 1

Start: C/C(N)=N\[SiH3].O=c1oc(=O)c(=O)os1
C/C(=N\[SiH3])NC1(O)OSC(=O)OC1=O	36 ± 1	-18 ± 1  (addition)
C/C(=N\[SiH3])NC1(O)OC(=O)SOC1=O	36 ± 1	-18 ± 1  (addition)
C/C(N)=N\[SiH2]OC1=C(O)OC(=O)SO1	47 ± 1	-28 ± 1  (addition)